Easiest reactions found, calculated (electronic energies, gas phase; products apart)

Start: CC1(N)C=NCC1=O
- CC1(N)C=NC=C1O: activation energy 51.0 ± 0.6 kcal/mol; ΔE +10.5 ± 0.6 kcal/mol
- C=C1C=NCC1=O.N: activation energy 69.9 ± 0.6 kcal/mol; ΔE +13.8 ± 0.6 kcal/mol
- C.NC1=CN=CC1=O: activation energy 71.1 ± 2.1 kcal/mol; ΔE +21.7 ± 0.6 kcal/mol
- C=N/C=C(/C)C(N)=O: activation energy 72.2 ± 2.1 kcal/mol; ΔE -3.6 ± 0.6 kcal/mol
- C/C(N)=C\N=C/C=O: activation energy 72.2 ± 0.6 kcal/mol; ΔE +16.6 ± 0.6 kcal/mol
- C[C@]12N[C@H]1NCC2=O: activation energy 76.2 ± 0.6 kcal/mol; ΔE +15.3 ± 0.6 kcal/mol
- C#[N+]C/C([O-])=C(\C)N: activation energy 76.5 ± 2.1 kcal/mol; ΔE +62.3 ± 2.1 kcal/mol